Easiest reactions found, calculated (electronic energies, gas phase; products apart; ±0.6 kcal/mol)

product, barrier, reaction energy (kcal/mol)

From CN1C(=O)C1Cl
C/N=C/C(=O)Cl	31.1	-24.1
C/N=C\Cl.[C-]#[O+]	32.3	-19.3
From C=C1C[C@@H](C)P(C)[C@H]1C
C=PC(C)C/C(C)=C/C	48.1	23.9
C=CP(C)C(C)C(=C)C	65.2	17.9
C[C@@H]1P(C)[C@H]2C[C@]1(C)C2	99.3	7.7
From OC1(SCCCl)CO1
O=C(CO)SCCCl	27.1	-29.2
O=C(O)CSCCCl	47.6	-39.8
O=C1CO1.SCCCl	49.8	11.2
COC(=O)SCCCl	57.3	-34.4
C=CSC1(O)CO1.Cl	66.1	18.8
C=CCl.OC1(S)CO1	77.1	25.0